Isomers, calculated energies in kJ/mol (gas phase, no zero-point energy; best shapes found; machine-learned potential, ±1.9 kJ/mol)

CC(=O)/N=C/SS < CC(=O)N(S)C=S < C/C(=N\S)OC=S < C=C(O)N(S)C=S < CC(=O)[NH+]([S-])C=S
0, 20, 94, 105, 150

CCC([SiH3])=C=O < C/C=C(\[SiH3])C=O < O=CC1([SiH3])CC1 < CCC#CO[SiH3] < CCC1=C(O)[SiH2]1
0, 11, 43, 60, 106